Lowest calculated barriers found (electronic energies, gas phase; reactants and products apart; ±3 kJ/mol)

reaction, reaction energy, barrier (kJ/mol)
CC(=O)OC(=O)C(C)(C)Cl>>C=C=O.CC(C)(Cl)C(=O)O,109,162
CC(=O)OC(=O)C(C)(C)Cl>>C=C(C)C(=O)OC(C)=O.Cl,75,241
CC(=O)OC(=O)C(C)(C)Cl>>C=C(O)OC(=O)C(C)(C)Cl,87,322
C1CB2N=C2C1.O=NSC1=CC1>>O=NS[C@]12C[C@H]1[C@]21CCCB=N1,-370,-23
C/C(=C\N)C(O)(F)CS>>C/C(=C\N)C(=O)CS.F,28,144
C/C(=C\N)C(O)(F)CS>>C/C(=C(\O)CS)C(N)F,23,176
C/C(=C\N)C(O)(F)CS>>C[C@H]1[C@H](N)SC[C@@]1(O)F,-55,187
C/C(=C\N)C(O)(F)CS>>C/C=C\N.O=C(F)CS,54,247
C/C(=C\N)C(O)(F)CS>>CC([C]N)C(=O)CS.F,192,263
C/C(=C\N)C(O)(F)CS>>C/C(=C(/F)CS)C(N)O,53,291
C/C(=C\N)C(O)(F)CS>>CC(=C\N)/C(F)=C\S.O,98,319
C/C(=C\N)C(O)(F)CS>>C/C(=C\N)C(=O)F.CS,6,344
C/C(=C\N)C(O)(F)CS>>C/C(=C\N)C(O)F.C=S,137,357